Lowest calculated barriers found (gas phase, no zero-point energy; products apart; closed-shell steps only; ±0.8 kcal/mol)

From C[C@H]1[SiH2][C@@H](C)N(C)C[C@@H]1CF
* CC1[SiH-]C(C)[NH+](C)CC1CF, ΔE = 44.0 kcal/mol; barrier 55.9 kcal/mol
* C=C1CN(C)[C@H](C)[SiH2][C@@H]1C.F, ΔE = 10.2 kcal/mol; barrier 63.5 kcal/mol
* C=C[SiH2][C@H](C)[C@@H](CF)CNC, ΔE = 15.3 kcal/mol; barrier 72.0 kcal/mol
* C/C=C(\CF)CN(C)C(C)[SiH3], ΔE = 26.3 kcal/mol; barrier 77.8 kcal/mol
* C.C[C@H]1[SiH]=CN(C)C[C@@H]1CF, ΔE = 32.6 kcal/mol; barrier 97.3 kcal/mol

From CC(=C=COC=O)CN
* CC(CN)=C(C=O)C=O, ΔE = -14.8 kcal/mol; barrier 49.1 kcal/mol
* C#CC(C)CN.O=C=O, ΔE = -19.9 kcal/mol; barrier 52.7 kcal/mol
* CC1=CC(OC=O)NC1, ΔE = -32.7 kcal/mol; barrier 72.7 kcal/mol
* C=C=C(C)CN.O=C=O, ΔE = -20.9 kcal/mol; barrier 76.5 kcal/mol